Calculated reactions, lowest barriers found (gas phase, no zero-point energy; reactants and products apart)

From NC(=O)C/C(N=S)=C(\O)Cl
* N/C(O)=C/C(=N\S)C(=O)Cl, barrier 17 ± 2 kcal/mol   ΔE = -6 ± 2 kcal/mol
From C=C(C)N(C)P1NS1.OC1N=COO1
* C=C(C)N(C)P(NS)O/C(O)=N\C=O, barrier 26 ± 1 kcal/mol   ΔE = -86 ± 1 kcal/mol
From C=C1CC1(Cl)C=O
* C=C(C)C(Cl)=C=O, barrier 39 ± 2 kcal/mol   ΔE = -17 ± 1 kcal/mol
* C#CC/C(Cl)=C\O, barrier 46 ± 1 kcal/mol   ΔE = 3 ± 1 kcal/mol
* O=C[C@@]12C[C@@]1(Cl)C2, barrier 75 ± 2 kcal/mol   ΔE = 5 ± 1 kcal/mol
From CC/N=C\CC(C)NC
* C/C=N\C.C=CNCC, barrier 47 ± 1 kcal/mol   ΔE = 19 ± 1 kcal/mol
* C/C=N/C.C=CNCC, barrier 48 ± 1 kcal/mol   ΔE = 15 ± 1 kcal/mol
From CC[C@]1(C2CC2)C[C@H]1Br
* C=CC(Br)(CC)C1CC1, barrier 45 ± 1 kcal/mol   ΔE = -8 ± 1 kcal/mol
* CC/C(=C/CBr)C1CC1, barrier 70 ± 1 kcal/mol   ΔE = -8 ± 1 kcal/mol
* C=CC[C@@]1(CC)C[C@H]1Br, barrier 70 ± 2 kcal/mol   ΔE = -6 ± 1 kcal/mol
From C=C1OC[C@H](C)S[C@@H]1C
* C=C(C)SC(C)C(C)=O, barrier 55 ± 1 kcal/mol   ΔE = -4 ± 1 kcal/mol
* C/C=C1\CSC(C)CO1, barrier 66 ± 2 kcal/mol   ΔE = 1 ± 1 kcal/mol  ([1,3] shift of a group)
* C=CC(=C)OCC(C)S, barrier 74 ± 2 kcal/mol   ΔE = 15 ± 1 kcal/mol
* C=C=C(C)SC(C)CO, barrier 81 ± 1 kcal/mol   ΔE = 26 ± 1 kcal/mol